Calculated reactions, lowest barriers found (electronic energies, gas phase; products apart; closed-shell steps only)

From O[C@H](Br)[C@H](O)Cc1ccc(C(F)(F)F)cc1
  Br.O=CC(O)Cc1ccc(C(F)(F)F)cc1   Ea = 36.1 ± 1.1 kcal/mol   ΔE = 15.2 ± 1.1 kcal/mol
  O=CBr.OCCc1ccc(C(F)(F)F)cc1   Ea = 99.0 ± 1.1 kcal/mol   ΔE = 17.7 ± 1.1 kcal/mol

* * *

From CS[C@H](O)[C@@H](O)CC(=O)O
  C=C(O)O.CSC(O)C=O   Ea = 48.0 ± 0.7 kcal/mol   ΔE = 41.6 ± 0.7 kcal/mol
  CS.O=CC(O)CC(=O)O   Ea = 50.6 ± 0.7 kcal/mol   ΔE = 16.3 ± 0.7 kcal/mol
  CSC(O)/C=C/C(=O)O.O   Ea = 66.4 ± 0.7 kcal/mol   ΔE = 15.2 ± 0.7 kcal/mol
  CS[C@H](O)[C@H](C)O.O=C=O   Ea = 80.2 ± 0.7 kcal/mol   ΔE = -5.3 ± 0.7 kcal/mol
  CC(=O)O.CSC(O)C=O   Ea = 92.2 ± 0.7 kcal/mol   ΔE = 14.7 ± 0.7 kcal/mol

* * *

From O[C@@H](Cc1ccccc1)[C@H](O)c1cccs1
  O/C=C1/CC=CS1.O=CCc1ccccc1   Ea = 56.0 ± 1.1 kcal/mol   ΔE = 36.6 ± 1.1 kcal/mol

* * *

From CN(C)C[C@H](O)[C@@H](O)[C@@H]1CO1
  CN(C)C[C@H](O)[C@@H](O)CC=O   Ea = 65.4 ± 2.1 kcal/mol   ΔE = -21.8 ± 0.8 kcal/mol
  CN(C)CC(O)/C(O)=C/CO   Ea = 72.3 ± 0.8 kcal/mol   ΔE = -15.1 ± 0.8 kcal/mol
  CN(C)C/C(O)=C\C1CO1.O   Ea = 79.0 ± 0.8 kcal/mol   ΔE = 11.3 ± 0.8 kcal/mol
  CN(C)C[C@@]1(O)O[C@H]1[C@@H]1CO1.[H][H]   Ea = 84.7 ± 0.8 kcal/mol   ΔE = 46.4 ± 0.8 kcal/mol
  CN(C)C.O=C[C@@H](O)[C@@H]1CO1   Ea = 99.3 ± 0.8 kcal/mol   ΔE = 19.7 ± 0.8 kcal/mol

* * *

From C[C@H](O)[C@H](O)N(C)C
  CC(O)C=O.CNC   Ea = 37.9 ± 0.6 kcal/mol   ΔE = 15.9 ± 0.6 kcal/mol
  C.CN(C)C(O)C=O   Ea = 94.8 ± 0.6 kcal/mol   ΔE = 12.8 ± 0.6 kcal/mol

* * *

From CS(=O)(=O)C[C@H](O)[C@@H](O)CCl
  CS1(=O)(O)CC(O)C(CCl)O1   Ea = 46.8 ± 0.8 kcal/mol   ΔE = 45.5 ± 0.8 kcal/mol
  C=S(C)(=O)O.O=CC(O)CCl   Ea = 60.4 ± 0.8 kcal/mol   ΔE = 64.3 ± 0.8 kcal/mol
  CS(=O)(O)=CC(O)C(O)CCl   Ea = 64.9 ± 0.8 kcal/mol   ΔE = 47.5 ± 0.8 kcal/mol
  C=S(=O)(O)CC(O)C(O)CCl   Ea = 66.1 ± 0.8 kcal/mol   ΔE = 47.8 ± 0.8 kcal/mol
  CS(=O)(=O)/C=C/C(O)CCl.O   Ea = 68.7 ± 0.8 kcal/mol   ΔE = 19.7 ± 0.8 kcal/mol
  CS1(=O)(O)CC(O)C(O)C1Cl   Ea = 76.5 ± 0.8 kcal/mol   ΔE = 56.3 ± 0.8 kcal/mol
  CS(=O)(=O)C/C(O)=C\CCl.O   Ea = 81.3 ± 0.8 kcal/mol   ΔE = 13.4 ± 0.8 kcal/mol